Calculated barriers (gas phase, no zero-point energy; closed-shell steps only)

# COC(=O)/C(O)=C(\C)O
* C=C(O)/C(O)=C(\O)OC, activation energy 184 ± 2 kJ/mol  ([1,5] hydrogen shift)
* COC(=O)C(O)C(C)=O, activation energy 264 ± 2 kJ/mol
# CC(C)(N)C(C)(C)CC=N
* CC(C)=CC=N.C[C-](C)[NH3+], activation energy 326 ± 3 kJ/mol
* CC1(C)C[C@@H](N)C[C@@]1(C)N, activation energy 349 ± 3 kJ/mol
* CC(C)(C)C(C)(C)NC=N, activation energy 354 ± 3 kJ/mol
* CC(C)=N.CC(C)CC=N, activation energy 405 ± 3 kJ/mol
* C#N.CC(C)(C)C(C)(C)N, activation energy 427 ± 3 kJ/mol  (loss of hydrogen cyanide)
# C/C=C(\CCN)C(C)(F)CC
* C/C=C(C)\C(=C\C)CCN.F, activation energy 245 ± 3 kJ/mol  (loss of hydrogen fluoride)
# CC(=O)CCC(=O)COc1ccccc1
* C/C(O)=C\CC(=O)COc1ccccc1, activation energy 304 ± 3 kJ/mol  ([1,3] hydrogen shift)
# CCN1NC(C)C1=C=O
* CC/N=C1\C(=O)NC1C, activation energy 130 ± 9 kJ/mol  ([1,3] shift of a group)
* C/C=[NH+]/N(C#C[O-])CC, activation energy 183 ± 9 kJ/mol  (ring opening)
* C=CNN(C#CO)CC, activation energy 257 ± 3 kJ/mol
# ClC1NCCON1
* C1=NOCCN1.Cl, activation energy 51 ± 2 kJ/mol  (loss of hydrogen chloride)
* ClNC1NCCO1, activation energy 165 ± 2 kJ/mol
* N=C(Cl)NCCO, activation energy 248 ± 9 kJ/mol
* NCCO/N=C/Cl, activation energy 265 ± 2 kJ/mol
* NCCO/N=C\Cl, activation energy 271 ± 2 kJ/mol
* NOCC/N=C/Cl, activation energy 307 ± 2 kJ/mol
# CCC(=O)CC#N
* CC/C(O)=C\C#N, activation energy 255 ± 2 kJ/mol  ([1,3] hydrogen shift)
* CC/C(O)=C/C#N, activation energy 269 ± 2 kJ/mol  ([1,3] hydrogen shift)
* C/C=C(\O)CC#N, activation energy 314 ± 2 kJ/mol  ([1,3] hydrogen shift)
* C=C=N.CC=C=O, activation energy 320 ± 2 kJ/mol
* CCC(=O)C=C=N, activation energy 351 ± 2 kJ/mol
* CC.N#CC=C=O, activation energy 365 ± 2 kJ/mol  (loss of ethane)
* N=C1CCC(=O)C1, activation energy 402 ± 2 kJ/mol
# C=C[C@@H](Br)[C@@](C)(CCl)SSN
* C=CC(Br)/C(C)=C/Cl.N[SH]=S, activation energy 204 ± 3 kJ/mol
* C=C[C@@H](Br)[C@](C)([S-])CCl.[NH2+]=S, activation energy 222 ± 9 kJ/mol  (dissociation)
* C/C=C/Br.C=C(CCl)SSN, activation energy 251 ± 3 kJ/mol
* C/C(=C\Cl)SSN.C/C=C/Br, activation energy 258 ± 3 kJ/mol
* C=C[C@@H](Br)[C@](C)(S)CCl.N=S, activation energy 277 ± 3 kJ/mol
* C[C@]1(CCl)SSNCC[C@H]1Br, activation energy 299 ± 3 kJ/mol
* C[C@@H]1[C@@H](Br)[C@](C)(SSN)[C@H]1Cl, activation energy 376 ± 3 kJ/mol